Loss of carbon dioxide: 10 computed examples (gas phase, no zero-point energy; products apart; closed-shell steps only; from a machine-learned potential)

barrier, reaction energy in eV
O=C(O)C[C@H]1[C@@H]2[C@@H](c3cccs3)[C@H]12 | C[C@H]1[C@@H]2[C@@H](c3cccs3)[C@H]12.O=C=O | 3.26 ± 0.04 | -0.33 ± 0.04
O=C(O)[C@H]1[C@@H]2[C@@H](O)[C@@H]12 | O=C=O.OC1[C@H]2C[C@H]12 | 3.39 ± 0.01 | -0.12 ± 0.01
O=C(O)[C@@H]1[C@@H]2C[C@@H]21 | C1[C@H]2C[C@@H]12.O=C=O | 3.31 ± 0.01 | -0.12 ± 0.01
O=C(O)[C@@H]1[C@H]2[C@H](Oc3ccccc3)[C@@H]12 | O=C=O.c1ccc(O[C@H]2[C@@H]3C[C@@H]32)cc1 | 3.30 ± 0.03 | -0.16 ± 0.02
C=C(C)C(=C)C(=O)O | C=CC(=C)C.O=C=O | 3.12 ± 0.02 | -0.29 ± 0.01
C=C(C)C(=C)C(=O)O | C=C=C(C)C.O=C=O | 2.11 ± 0.02 | 0.28 ± 0.02
CC(=O)N[C@@H]1[C@H]2[C@H](CC(=O)O)[C@@H]12 | CC(=O)N[C@@H]1[C@H]2[C@H](C)[C@@H]12.O=C=O | 3.30 ± 0.04 | -0.27 ± 0.04
C=C(C=O)C(=S)OC=O | CC(=C=S)C=O.O=C=O | 2.26 ± 0.03 | -0.99 ± 0.03
O=C(O)C[C@H]1[C@H]2C[C@@H]12 | C[C@H]1[C@H]2C[C@@H]12.O=C=O | 3.32 ± 0.02 | -0.21 ± 0.01
CS[C@@H]1[C@@H]2[C@@H](C(=O)O)[C@H]12 | CS[C@@H]1[C@@H]2C[C@@H]21.O=C=O | 3.33 ± 0.03 | -0.14 ± 0.03